Calculated relative energies of isomers, kJ/mol (gas phase, electronic energies; best shapes found; machine-learned potential)

CC1=CC(CN)=CC1C < CC1(C)C=CC(CN)=C1 < C[C@@]12C=C(CN)C[C@@H]1C2 < C[C@@H]1C=C(CN)[C@H]2C[C@@H]12
0, 10 ± 3, 46 ± 3, 50 ± 3

C/C=C/C(C)=O < C/C=C\C(C)=O < C=CCC(C)=O < CC(=O)C1CC1 < C=C/C=C(/C)O < CC1(O)C=CC1
0, 10 ± 1, 20 ± 1, 28 ± 1, 42 ± 1, 102 ± 1

C=C/C=C\c1ccncc1 < C1=CCC2C=NC=CC2=C1 < C1=CC(c2ccncc2)C1 < C=C=C/C=C1/C=CN=CC1
0, 28 ± 3, 49 ± 3, 166 ± 3

C/C=C\c1cccs1 < c1csc(C2CC2)c1 < C=C/C=C1/C=CCS1 < C=C/C=C1\CC=CS1 < C=C[C@@H]1[C@H]2C=CS[C@@H]12 < CC=C=C1C=CCS1 < C=CC=C=C/C=C\S < CC=C=C=C/C=C\S
0, 36 ± 2, 52 ± 2, 72 ± 2, 121 ± 2, 122 ± 2, 201 ± 2, 231 ± 2

CC(C)C1(Cl)CC[SiH2]O1 < CC(CCl)C(=O)CC[SiH3] < C[C@@H]1CO[C@@]1(Cl)CC[SiH3]
0, 160 ± 3, 235 ± 3

CC(F)/N=C/CC=O < C[C@@H](F)/N=C/[C@H]1CO1 < C[C@@H](F)N1[C@@H]2OC[C@@H]21
0, 89 ± 2, 178 ± 2

C/C(S)=C/c1cccs1 < CC(=S)/C=C1\CC=CS1 < CC(=S)C=C=C/C=C\S
0, 53 ± 3, 195 ± 3

C/C(=C/ON=O)CC#N < C/C(=C/[N+](=O)[O-])CC#N < CC(/C=[N+](/[O-])O)=C\C#N < CC1(CC#N)C=[N+]([O-])O1 < CC(=C=[N+]([O-])O)CC#N
0, 7 ± 3, 34 ± 3, 74 ± 3, 162 ± 3

C=CCC(Cl)=C=CN < CC1CC(Cl)=C=CN1 < C[C@@H]1NC=C2[C@H]1[C@H]2Cl
0, 18 ± 2, 67 ± 2

CC1(CF)CCC(=O)C1 < CC1=CC[C@@](C)(O)[C@@H]1F < CC(=O)C/C=C(/C)CF < C[C@@H]1C=C[C@](C)(CF)O1
0, 38 ± 3, 74 ± 3, 79 ± 3